Calculated reactions, lowest barriers found (gas phase, electronic energies; relative to separate molecules; from a machine-learned potential, ±0.8 kcal/mol)

BrP1CCNC1.N=COCO

| product | barrier (kcal/mol) | reaction energy (kcal/mol) | kind |
|---|---|---|---|
| NC(OCO)N1CCP(Br)C1 | 47.7 | -8.9 | addition |